Calculated relative energies of isomers, kcal/mol (electronic energies, gas phase; best shapes found; machine-learned potential, ±0.6 kcal/mol)

SC1=C2CCCC2OC1 < S=C1CO[C@@H]2CCC[C@@H]12 < C=C1C(=S)COC1CC < C[C@@H]1[C@@H]2OCC(=S)[C@]12C < C=C(/C=C\C)C(=S)CO
0.0, 4.7, 6.3, 14.8, 17.0

COC(F)(CO)C(C)=O < CO[C@@]1(F)CO[C@@]1(C)O < C=C(O)C(F)(CO)OC < C[OH+][C-](F)COC(C)=O
0.0, 10.9, 11.8, 60.5

CC1C=C([SiH3])CN1 < C=C=C([SiH3])C(C)N < C/[C-]=C1\[SiH2][NH2+]C1C
0.0, 19.6, 63.2

CC1=N[C@@]12N(O)[C@]2(C=O)CO < CC1=C(C(C=O)(CO)N=O)N1 < CC1=C([C@@]2(N=O)CO[C@H]2O)N1
0.0, 21.9, 32.2

C/C=C\SSC(=O)S < C/C=C/SSC(=O)S < CC1CSSC(=S)O1 < C=CCSSC(=O)S < CC(=O)CSSC=S < C=CCSSC(O)=S < CC(C=S)OC(=S)S
0.0, 0.3, 1.4, 1.7, 3.0, 7.0, 16.6

S=C1CC2SBC2=N1 < S=C1CC23S[BH-]2C3=[NH+]1 < BC1=NC(=S)CC1=S < S=C1CC(S)=C2BN12
0.0, 1.8, 22.0, 28.8